Lowest calculated barriers found (gas phase, no zero-point energy; products apart)

Reactions of C=C1CC1=C=O

| product | barrier (kJ/mol) | reaction energy (kJ/mol) | kind |
|---|---|---|---|
| C=C1C(=C)C1=O | 188 ± 9 | 43 ± 1 | [1,3] shift of a group |
| C=C=C1CC1=O | 199 ± 1 | 60 ± 1 | [1,3] shift of a group |
| O=C1CC2=C1C2 | 274 ± 2 | 194 ± 1 | ring closure (ring of 4) |


Reactions of C=CN(C)OC

| product | barrier (kJ/mol) | reaction energy (kJ/mol) | kind |
|---|---|---|---|
| C/C=N\C.C=O | 153 ± 2 | -92 ± 2 | loss of formaldehyde |
| C=CN=C.CO | 258 ± 2 | -69 ± 2 | loss of methanol |